Easiest computed reactions found for OCCCN=C=S, by partner (gas phase, electronic energies; reactants and products apart; closed-shell steps only; ±0.6 kcal/mol)

| partner | products | barrier (kcal/mol) | reaction energy (kcal/mol) |
|---|---|---|---|
| hydrogen bromide | OCCCNC(=S)Br | 16.3 | -12.9 |
| formic acid | O=COC(=S)NCCCO | 20.2 | -6.5 |
| hydrogen chloride | OCCC/N=C(/S)Cl | 23.2 | +2.0 |
| phosphaethene | CPC(=S)/N=C\CCO | 26.5 | -16.1 |
| silane | [H][H].[SiH3]OCCCN=C=S | 36.0 | -17.7 |
| aniline | OCCC/N=C(/S)Nc1ccccc1 | 39.6 | -2.2 |
| water | OCCCNC(O)=S | 41.6 | -19.4 |
| furan | OCCCNC(=S)c1ccoc1 | 57.0 | -20.5 |
| N,N-dimethylvinylamine | C[NH+](C)[CH-]CC(CO)CN=C=S | 71.6 | +35.7 |